Loss of methanethiol, calculated reaction energy and barrier (gas phase, electronic energies; products apart; closed-shell steps only)

(reaction energy, barrier; eV)
- CS[C@]1(O)C[C@@H]2/C(=N\N)[C@@H]21 → CS.N/N=C1/[C@@H]2C(=O)C[C@H]12: 0.43 ± 0.03, 1.98 ± 0.03
- C=C=C(Cl)C(O)SC → C=C=C(Cl)C=O.CS: 0.55 ± 0.02, 2.12 ± 0.02
- CCCC(SC)C1=NC1 → CCC/C=C1C=N\1.CS: 1.60 ± 0.03, 2.80 ± 0.09
- C=C(N)SC → C#CN.CS: 1.84 ± 0.02, 3.51 ± 0.02